Addition, calculated barrier and reaction energy (electronic energies, gas phase; relative to the pair in contact; from a machine-learned potential, ±0.7 kcal/mol)

barrier, reaction energy in kcal/mol
- COS(=O)(=O)OCC(C)C.[NH2-] → COS([O-])(ON)OCC(C)C: 42.8, 20.1
- COS(=O)(=O)OC.C[O-] → COS(=O)([O-])(OC)OC: 33.5, 10.5
- C=[N+]([O-])[O-].CSCN=C=S → CSCN(C#[S+])CN([O-])[O-]: 32.2, 19.4
- COS(=O)(=O)OCC(F)F.O=N[O-] → COS(=O)(=O)OCC(F)(F)N([O-])O: 51.3, 14.8
- COS(=O)(=O)OC.[C-]#N → COS(=O)([O-])(C#N)OC: 40.7, 27.4
- COS(=O)(=O)OC.[OH-] → COS(=O)([O-])(O)OC: 33.1, 15.4